Isomers, calculated energies in kJ/mol (gas phase, no zero-point energy; best shapes found; ±2 kJ/mol)

isomer,energy
CC(C[SiH3])=[N+](C)C,0
C=C(C)[N+](C)(C)[SiH3],54
C=[N+](C)C(C)C[SiH3],59
C=C(C[SiH3])[NH+](C)C,79